Computed reactant, transition state and product (gas phase, no zero-point energy; ±0.6 kcal/mol)

C/N=C/C(=S)CSN → CN/C=C1/CSNS1

16
reactant, positions in Å
C 2.4 -0.3 -1.2
N 1.1 0.3 -1.0
C 0.1 -0.5 -0.8
C -1.2 0.0 -0.6
S -1.9 1.2 -1.4
C -1.9 -0.6 0.6
S -0.8 -0.3 2.1
N -0.4 1.3 2.0
H 2.8 0.1 -2.1
H 3.1 0.1 -0.4
H 2.4 -1.4 -1.2
H 0.3 -1.6 -0.7
H -2.9 -0.2 0.8
H -2.0 -1.7 0.6
H 0.2 1.5 1.2
H -1.2 1.9 2.1

16
transition state, 32.3 kcal/mol above the reactant
C 2.3 -0.0 -0.7
N 0.9 0.3 -0.7
C -0.0 -0.6 -0.8
C -1.4 -0.2 -0.6
S -1.9 1.3 -1.2
C -2.0 -0.8 0.5
S -0.6 -0.2 1.8
N -0.1 1.3 1.4
H 2.9 0.7 -1.2
H 2.6 -0.0 0.4
H 2.5 -1.0 -1.0
H 0.3 -1.6 -0.8
H -3.0 -0.4 0.8
H -1.9 -1.9 0.6
H 0.6 1.1 -0.0
H -0.8 2.0 1.6

16
product, -2.1 kcal/mol relative to the reactant
C 2.2 -0.3 -1.9
N 1.0 0.3 -1.5
C 0.2 -0.5 -0.6
C -0.6 0.1 0.3
S -0.7 1.8 0.7
C -1.5 -0.7 1.3
S -1.4 0.1 2.9
N -1.6 1.7 2.2
H 2.7 0.3 -2.7
H 2.9 -0.4 -1.0
H 2.0 -1.3 -2.3
H 0.3 -1.5 -0.7
H -2.5 -0.8 1.0
H -1.1 -1.7 1.4
H 1.1 1.2 -1.2
H -2.6 1.8 1.9

Changing bonds at start, saddle and product (Å; atoms numbered as listed): N8-H15 1.01, 1.58, 4.31; N2-H15 2.65, 1.13, 1.01; S5-N8 3.75, 3.16, 1.73